Computed reactions, easiest found (gas phase, electronic energies; products apart; ±0.6 kcal/mol)

Start: CC1(O)SSCC1=O
1. C[C@@]12O[C@]1(O)CSS2; Ea = 51.1 kcal/mol; energy change 18.0 kcal/mol
2. CC(=O)C(=O)CSS; Ea = 51.7 kcal/mol; energy change 6.6 kcal/mol
3. CC(O)(S)C(=O)C=S; Ea = 58.5 kcal/mol; energy change 23.9 kcal/mol
4. C=C(O)C(=O)CSS; Ea = 60.1 kcal/mol; energy change 12.9 kcal/mol
5. CC1(O)SSC=C1O; Ea = 72.2 kcal/mol; energy change 10.0 kcal/mol
6. C.O=C1CSSC1=O; Ea = 91.3 kcal/mol; energy change 13.7 kcal/mol